Easiest reactions found, calculated (electronic energies, gas phase; products in contact)

Reactant: [CH2+]c1ccc(C=O)cc1
Product: C=C1C=CC(C#[O+])C=C1
Barrier: 40.0 ± 0.4 kcal/mol
Reaction energy: 8.6 ± 0.4 kcal/mol

Reactant: [CH2+]c1ccc(C=O)cc1
Product: O=CC12C=C[C+](C=C1)C2
Barrier: 80.0 ± 0.4 kcal/mol
Reaction energy: 68.8 ± 0.5 kcal/mol

Reactant: [CH2+]c1ccc(C(N)=O)cc1
Product: [CH2+]c1ccc(C(=N)O)cc1
Barrier: 49.1 ± 0.7 kcal/mol
Reaction energy: 11.4 ± 0.7 kcal/mol

Reactant: [CH2+]c1ccc(C(N)=O)cc1
Product: N=C=O.[CH2+]c1ccccc1
Barrier: 73.7 ± 0.8 kcal/mol
Reaction energy: 9.4 ± 0.7 kcal/mol